Computed reactant, transition state and product (gas phase, electronic energies; from a machine-learned potential, ±3 kJ/mol)

N=C1C(O)(O)NOC1(O)Cl → Cl.N=C1C(=O)ONC1(O)O (loss of hydrogen chloride)

Reactant (Å):
N -0.50 0.61 -1.80
C -0.27 0.07 -0.69
C 0.98 0.05 0.17
O 1.73 -1.11 0.01
O 1.77 1.14 -0.09
N 0.42 0.09 1.52
O -0.72 -0.80 1.41
C -1.36 -0.50 0.19
O -2.36 0.40 0.40
Cl -1.98 -2.05 -0.44
H 0.35 1.03 -2.18
H 1.37 -1.78 0.61
H 2.65 0.93 0.23
H 0.03 1.02 1.67
H -2.55 0.83 -0.45

Transition state (Å), 70 kJ/mol above it:
N -0.60 1.15 -1.43
C -0.34 0.39 -0.45
C 0.96 0.07 0.26
O 1.40 -1.20 0.09
O 1.95 0.99 -0.01
N 0.55 0.30 1.69
O -0.91 0.01 1.72
C -1.37 -0.01 0.52
O -2.59 -0.27 0.34
Cl -1.16 -2.21 -1.14
H 0.26 1.45 -1.88
H 0.69 -1.73 -0.35
H 2.76 0.48 -0.13
H 0.56 1.31 1.85
H -2.59 -0.80 -0.52

Product (Å), at -16 kJ/mol:
N -0.64 1.11 -1.39
C -0.38 0.53 -0.30
C 0.92 0.18 0.37
O 1.24 -1.16 0.20
O 1.94 1.03 -0.01
N 0.60 0.37 1.79
O -0.80 -0.00 1.91
C -1.42 0.12 0.70
O -2.57 -0.15 0.53
Cl -1.49 -2.37 -1.73
H 0.23 1.33 -1.88
H 0.84 -1.49 -0.61
H 2.77 0.57 0.17
H 0.60 1.38 1.95
H -2.27 -1.53 -1.14

Bond lengths, start to saddle to product (Å; atoms in order): C8–Cl10 1.78, 2.76, 3.47; O9–H15 0.97, 1.01, 2.18; Cl10–H15 2.93, 2.10, 1.29